Calculated relative energies of isomers, kcal/mol (gas phase, electronic energies; best shapes found; from a machine-learned potential, ±0.6 kcal/mol)

isomer,energy
C/C=C/C(=N\O)C(C)=O,0
CCC1ON=C1C(C)=O,12
C=C/C(=N\OC)C(C)=O,12
CC/C=C(\N=O)C(C)=O,19
C/C(O)=C(\N=O)C1CC1,31
CCC1OC(C)=C1N=O,34